Loss of hydrogen fluoride, calculated barrier (gas phase, no zero-point energy; closed-shell steps only; ±0.6 kcal/mol)

(barrier; kcal/mol)
C[C@@H]1C=CC(O)=C[C@@]1(N)F | CC1C=CC(O)=CC1=N.F | 30
CO[C@@H]1ON[C@@H](F)O1 | COC1OC=NO1.F | 41
CN1NC(CC(=O)F)SS1 | CN1SSC2CC(=O)N21.F | 42
C/C(=C\Cl)C(C)(F)S | CC(=S)/C(C)=C/Cl.F | 44
O=C=C=C1ONC1F | F.O=C=C=C1C=NO1 | 56
CS[C@@H]1CN[C@@H]1F | CSC1=CNC1.F | 76